Isomers, calculated energies in eV (gas phase, electronic energies; best shapes found; from a machine-learned potential, ±0.03 eV)

CC=C=N/C=C\S(C)(=O)=O < C=C=C=NC(C)S(C)(=O)=O < CC#CN1CC1S(C)(=O)=O < CC1=C=NCC=S(C)(=O)O1 < C=S(=O)(O)C1CN1C#CC < CC#CN1CC1=S(C)(=O)O < C=S1(=O)OC(C)[C]N2CC21
0.00, 0.49, 1.04, 2.21, 3.06, 3.50, 3.88

---

C/C(=N\O)NO < C/C(NO)=[NH+]\[O-] < CC1(NO)NO1 < C/C(=[NH+]/O)O[NH-]
0.00, 0.58, 0.67, 2.12